Computed reactions, easiest found (electronic energies, gas phase; relative to separate molecules; from a machine-learned potential, ±0.8 kcal/mol)

reaction, barrier, reaction energy (kcal/mol)
O=C1C2OP12.OC1=CNC1Br -> O=C1[C@@H](Br)N[C@@H]1[C@@]1(O)[C@@H]2OP21 | 15.3 | -35.0
O=C1C2OP12.OC1=CNC1Br -> O[C@@]1(O[C@@H]2[C@@H]3OP23)C=N[C@@H]1Br | 42.5 | -18.1